[R]CC(=O)O with cyclopentadiene (addition): calculated barriers against R (gas phase, no zero-point energy; relative to separate molecules; lowest routes found)

R = cyclopropyl: C1=CCC=C1.O=C(O)CC1CC1 → O=C(CC1CC1)OC1CC=CC1

| R | barrier (eV) | reaction energy (eV) |
|---|---|---|
| hydroxy | 1.56 ± 0.02 | -0.55 ± 0.02 |
| formyl | 1.60 ± 0.02 | -0.55 ± 0.02 |
| H | 1.60 ± 0.02 | -0.52 ± 0.02 |
| methoxy | 1.58 ± 0.02 | -0.54 ± 0.02 |
| dimethylphosphino | 1.59 ± 0.04 | -0.50 ± 0.04 |
| cyclopropyl | 1.62 ± 0.02 | -0.52 ± 0.02 |